Calculated relative energies of isomers, kcal/mol (gas phase, no zero-point energy; best shapes found; from a machine-learned potential, ±0.6 kcal/mol)

isomer,energy
CN(O)C/C=C/CNS,0.0
CN1CC(CCNS)O1,6.2
CN1[CH-]C(CCNS)[OH+]1,91.3

isomer,energy
C/C=C/OC1=CBCO1,0.0
CB=CC(=O)O/C=C/C,5.0
C=C[C@H]1O[C@@]12CBCO2,23.6

isomer,energy
BrCCc1ccccc1,0.0
BrCC=C1C=CCC=C1,27.2
BrC1CC12C=CCC=C2,42.2

isomer,energy
NC(=O)[C@H]1N[C@@H]1P,0.0
N/C(O)=C(\N)C=P,2.5
[NH-]/C(=C/P)C(=[NH2+])O,25.6
NC(O)=C=NCP,35.8
N/C(O)=C1\NC1P,39.1
N=C(O)[C-]1[NH2+]C1P,57.6